Computed reactions and their energies (electronic energies, gas phase; relative to separate molecules; ±0.03 eV)

C#N.CC(=O)C1=CCC1
1. CC(=O)C1(C=N)C=CC1; reaction energy -0.23 eV